Computed reactions, easiest found (electronic energies, gas phase; reactants and products apart)

Reactant: O=C1SCCNS1
Product: O=C1SCC[NH+]1[S-]
Reaction energy: 16.5 ± 0.5 kcal/mol
Barrier: 32.2 ± 0.5 kcal/mol

Reactant: O=C1SCCNS1
Product: N=CCSC(O)=S
Reaction energy: 7.1 ± 0.5 kcal/mol
Barrier: 64.9 ± 0.5 kcal/mol


Reactant: C=CC(=O)C#N.CBC=C(O)O
Product: CBC(CCC(=O)C#N)C(=O)O
Reaction energy: -31.3 ± 0.8 kcal/mol
Barrier: 19.7 ± 0.9 kcal/mol

Reactant: C=CC(=O)C#N.CBC=C(O)O
Product: C=CC(C#N)OB(C)C=C(O)O
Reaction energy: -44.7 ± 0.8 kcal/mol
Barrier: 19.7 ± 0.8 kcal/mol

Reactant: C=CC(=O)C#N.CBC=C(O)O
Product: C=CC(=C=N)OB(C)C=C(O)O
Reaction energy: -22.9 ± 0.8 kcal/mol
Barrier: 38.4 ± 0.8 kcal/mol

Reactant: C=CC(=O)C#N.CBC=C(O)O
Product: C/C=C(\C#N)OB(C)C=C(O)O
Reaction energy: -57.8 ± 0.8 kcal/mol
Barrier: 46.1 ± 0.8 kcal/mol

Reactant: C=CC(=O)C#N.CBC=C(O)O
Product: C=CC1=C=NC(BC)C(O)(O)O1
Reaction energy: 42.1 ± 0.8 kcal/mol
Barrier: 58.7 ± 0.8 kcal/mol


Reactant: N=C1OCO1
Product: C=O.N=C=O
Reaction energy: -7.8 ± 0.4 kcal/mol
Barrier: 35.6 ± 0.3 kcal/mol

Reactant: N=C1OCO1
Product: N[C]OC=O
Reaction energy: 11.1 ± 0.4 kcal/mol
Barrier: 100.6 ± 0.4 kcal/mol


Reactant: CCO[C@H](C)[C@H](F)S
Product: CCOC(C)C=S.F
Reaction energy: 12.0 ± 0.6 kcal/mol
Barrier: 50.2 ± 0.6 kcal/mol

Reactant: CCO[C@H](C)[C@H](F)S
Product: CCOCC.FC=S
Reaction energy: 21.8 ± 0.6 kcal/mol
Barrier: 81.1 ± 0.6 kcal/mol